Calculated reactions, lowest barriers found (electronic energies, gas phase; relative to separate molecules; products apart, ions in contact; closed-shell steps only; from a machine-learned potential)

**C=CC(C#N)(N=C)C(=O)C=O**

| product | barrier (kcal/mol) | reaction energy (kcal/mol) | kind |
|---|---|---|---|
| C#N.C/C=C(/C#N)C(=O)C=O | 39 ± 1 | -6 ± 1 | loss of hydrogen cyanide |
| C=N/C(C#N)=C/COC=C=O | 43 ± 1 | 18 ± 1 | [3,3] sigmatropic shift |
| C#N.C=C/C(C#N)=C(/O)C=O | 46 ± 1 | -9 ± 1 | loss of hydrogen cyanide |
| C=CC([C]O)(C#N)N=C.[C-]#[O+] | 61 ± 1 | 45 ± 1 | loss of carbon monoxide |
| C#C.C/N=C(\C#N)C(=O)C=O | 67 ± 1 | 38 ± 1 | loss of acetylene |
| C#C.C=NC(=C=N)C(=O)C=O | 75 ± 1 | 52 ± 1 | loss of acetylene |

* * *

**CN1CC(=O)C(=S)C1=O**

| product | barrier (kcal/mol) | reaction energy (kcal/mol) | kind |
|---|---|---|---|
| CN1C(=O)C(=S)[C@@H]2O[C@@H]21 | 64 ± 1 | 21 ± 1 |  |
| C=[N+]1CC(O)=C([S-])C1=O | 77 ± 1 | 23 ± 1 | [1,5] hydrogen shift |
| CN1C=C(O)C(=S)C1=O | 79 ± 1 | 1 ± 1 | [1,3] hydrogen shift |
| C/N=C/C(=O)C(=S)C=O | 91 ± 2 | 31 ± 1 |  |

* * *

**C=C(/C=C/CF)CNC**

| product | barrier (kcal/mol) | reaction energy (kcal/mol) | kind |
|---|---|---|---|
| CNCC1=CC(CF)C1 | 44 ± 1 | 9 ± 1 | ring closure (ring of 4) |
| C=C1CNCC1CCF | 70 ± 2 | -14 ± 1 |  |
| C=C(C)/C=C/CF.C=N | 77 ± 2 | 13 ± 1 |  |

* * *

**N=C1C(=O)N1S**

| product | barrier (kcal/mol) | reaction energy (kcal/mol) | kind |
|---|---|---|---|
| [NH-]C(=C=O)N=[SH+] | 9 ± 1 | 5 ± 1 | ring opening |
| N=C=C([O-])N=[SH+] | 12 ± 1 | 3 ± 1 | ring opening |

* * *

**C=CC/C=C/C=[O+]/COC**

| product | barrier (kcal/mol) | reaction energy (kcal/mol) | kind |
|---|---|---|---|
| C=CC/C=C/C=[O+]/C.C=O | 64 ± 1 | 7 ± 1 | loss of formaldehyde |

* * *

**C=NOCC=S.CC(C)NS**

| product | barrier (kcal/mol) | reaction energy (kcal/mol) | kind |
|---|---|---|---|
| CC(C)NSN(C)OCC=S | 33 ± 1 | -11 ± 1 | addition |
| CC(C)N(S)CNOCC=S | 46 ± 1 | -8 ± 1 | addition |

* * *

**CSC1=C=C(C)NC(=O)C1C**

| product | barrier (kcal/mol) | reaction energy (kcal/mol) | kind |
|---|---|---|---|
| CSC1=C=C(C)N=C(O)C1C | 47 ± 1 | 13 ± 1 | [1,3] hydrogen shift |
| C/C=C(/[O-])NC(C)=C=C=[S+]C | 61 ± 2 | 40 ± 1 | ring opening |
| C=CC(=O)NC(C)C#CSC | 61 ± 1 | 5 ± 1 |  |
| CSC1=C=C(C)NC(O)=C1C | 68 ± 1 | 5 ± 1 | [1,3] hydrogen shift |
| CSC1=CC(C)=NC(=O)C1C | 81 ± 1 | -33 ± 1 | [1,3] hydrogen shift |
| C.CSC1=C=C=NC(=O)C1C | 104 ± 1 | 47 ± 1 | loss of methane |

* * *

**CC1=CCN(C)C(=O)C1**

| product | barrier (kcal/mol) | reaction energy (kcal/mol) | kind |
|---|---|---|---|
| CC1=CCN(C)C(O)=C1 | 64 ± 1 | 22 ± 1 | [1,3] hydrogen shift |
| CC1=CC[NH+](C)C([O-])=C1 | 73 ± 1 | 32 ± 1 | hydrogen shift |
| C=CC(C)CC(=O)N=C | 77 ± 1 | 28 ± 1 |  |
| C/N=C/C=C(/C)CC=O | 87 ± 1 | 32 ± 1 |  |
| CC1=C[CH-][N+](C)=C(O)C1 | 92 ± 1 | 50 ± 1 | [1,4] hydrogen shift |